Isomers, calculated energies in kcal/mol (gas phase, electronic energies; best shapes found; from a machine-learned potential, ±0.6 kcal/mol)

isomer,energy
C[C@@H]1C[C@@](C)(O)S[C@@H]1Br,0.0
CC(=O)C[C@@H](C)[C@H](S)Br,4.0
C/C(O)=C/[C@@H](C)[C@H](S)Br,11.9

isomer,energy
CC1=C(CBr)CCNN1,0.0
C=C(CBr)C(C)/N=N/C,15.6
C=NNC(C)C(=C)CBr,17.1

isomer,energy
C=CC(=C)/C(C)=C(\C)Br,0.0
C=C=C(C)/C(C)=C(\C)Br,13.4
C=C(Br)/C(C)=C1/CC1C,19.1
CC1=C(/C(C)=C(\C)Br)C1,25.5

isomer,energy
CC/C(C#N)=C/N,0.0
CCC=C=NC=N,33.0
CCC#C/N=C/N,34.6
CCC#CNC=N,38.5
CC=C=C=NCN,51.0
CCC=C=N[C]N,58.8